Computed activation energies (gas phase, electronic energies; ±2 kJ/mol)

From C=CC/C=C\C(=O)CO

| product | barrier (kJ/mol) | kind |
|---|---|---|
| O/C=C1/C=CCCCO1 | 207 |  |
| OC[C@]12C[C@H]3C[C@H]3[C@H]1O2 | 238 |  |
| C=CCCC=C=O.C=O | 254 | loss of formaldehyde |
| C=CCC1CC(=O)CO1 | 270 |  |
| C#C.C=CCC(=O)CO | 305 | loss of acetylene |
| C=C/C=C\C=C=O.CO | 347 | loss of methanol |

From N#C/C=C\C(=O)C[SiH3]

| product | barrier (kJ/mol) | kind |
|---|---|---|
| N#C/C=C\C(=[OH+])C[SiH2-] | 229 | [1,4] hydrogen shift |
| O=C1CC=C=N[SiH2]C1 | 233 |  |
| N#C/C=C\C(O)=C\[SiH3] | 263 | [1,3] hydrogen shift |
| C=[SiH2].N#C/C=C\C=O | 303 |  |

From C/C=C/C(=O)CNC(C)=O

| product | barrier (kJ/mol) | kind |
|---|---|---|
| C/C=C/C(=O)C/N=C(\C)O | 218 | [1,3] hydrogen shift |
| CC/C=C([O-])\C=[NH+]\C(C)=O | 263 | [1,4] hydrogen shift |
| CC1=NCC(=O)CC(C)O1 | 276 |  |
| C/C=C/C(O)=C\NC(C)=O | 281 | [1,3] hydrogen shift |
| CC=C=C(O)CNC(C)=O | 309 | [1,3] hydrogen shift |
| C.C/C=C/C(=O)CN=C=O | 378 | loss of methane |